[1,2] shift of a group, calculated reaction energy (gas phase, electronic energies; closed-shell steps only; ±0.6 kcal/mol)

(reaction energy; kcal/mol)
FC1(SCl)C=CCC1 → FC1=C[CH-]CC[S+]1Cl: 24.1
CC(C)C1(C)CSO1 → CC(C)C1(C)CS1=O: -3.7
COC([O-])(O)/C=C/P(C)C → COC(=O)C(O)[CH-]P(C)C: 7.7
CN(OC=O)SN=O → C/N=S(#[N+][O-])/OC=O: -2.1
CC1OB1C(=O)Cl → CC1O[B-]1(Cl)C#[O+]: -18.5
CN1SCC2(F)CN12 → C/N=S1\CC2(F)CN12: 21.2
C=CP(CC#N)ON=C → C=CP(=O)(CC#N)N=C: -58.2
CPC(C)(COON)CSC → CPC(C)(CO[NH2+][O-])CSC: -14.8
C/N=C(/N)C#N → [C-]#[N+]/C(N)=N\C: 18.4